Calculated reactions, lowest barriers found (gas phase, no zero-point energy; products apart; machine-learned potential)

reaction, reaction energy, barrier (kcal/mol)
Cc1cnoc1O -> CC(=C=N)C(=O)O | -21.6 ± 0.5 | 54.0 ± 2.1
Cc1cnoc1O -> CC(=C=O)/C=N\O | 21.0 ± 0.5 | 62.1 ± 0.6
Cc1cnoc1O -> C=C1C=NOC1=O.[H][H] | 30.8 ± 0.5 | 67.1 ± 0.5
O=C=C(F)C1(F)CC1 -> O=C1CCC(F)=C1F | -43.6 ± 0.6 | 34.9 ± 0.6
O=C=C(F)C1(F)CC1 -> O=C(F)C(F)=C1CC1 | -20.8 ± 0.6 | 48.2 ± 0.6
O=C=C(F)C1(F)CC1 -> C=C/C(F)=C(/F)C=O | -21.2 ± 0.6 | 61.5 ± 0.6
O=C=C(F)C1(F)CC1 -> F.O=C=C(F)C1=CC1 | 33.3 ± 0.6 | 67.9 ± 0.6
CO/C(O)=C(/C)C(C)=O -> CC(=O)C(C)=C=O.CO | 12.3 ± 0.4 | 45.1 ± 0.4
CO/C(O)=C(/C)C(C)=O -> COC(=O)C(C)C(C)=O | -21.1 ± 0.4 | 47.9 ± 0.4
CO/C(O)=C(/C)C(C)=O -> CO/C(C)=C(/C)C(=O)O | -7.0 ± 0.4 | 50.8 ± 0.4
CO/C(O)=C(/C)C(C)=O -> C=C(O)/C(C)=C(/O)OC | 13.6 ± 0.4 | 68.1 ± 0.4
CO/C(O)=C(/C)C(C)=O -> C=O.CC(=O)/C(C)=C/O | 15.2 ± 0.4 | 84.1 ± 2.0